Easiest reactions found, calculated (gas phase, electronic energies; products apart; ±0.03 eV)

reaction, barrier, reaction energy (eV)
C=C1CC=NC(=O)C1OC>>COC=C1CC(N=C=O)C1,2.28,0.38
C=C1CC=NC(=O)C1OC>>C=C1C=C(O)N=CC1.C=O,2.57,0.59
C=C1CC=NC(=O)C1OC>>C=C1CCN2C(=O)C12OC,2.57,1.01
C=C1CC=NC(=O)C1OC>>C=C=COC.C=CN=C=O,2.75,1.79
C=C1CC=NC(=O)C1OC>>C=C1CC=NC1(C=O)OC,4.67,0.35